Calculated relative energies of isomers, kcal/mol (gas phase, electronic energies; best shapes found; machine-learned potential, ±0.6 kcal/mol)

isomer,energy
C=NC(=S)S,0.0
CN=C1SS1,4.5
CN1SC1=S,19.2

isomer,energy
CC1(C)SC1(F)Cl,0.0
C/C(CCl)=C(\F)S,1.2
C=C(C)C(F)(S)Cl,3.6
C/C(CF)=C(\S)Cl,4.2
C[C@]1(Cl)C[C@]1(F)S,12.4

isomer,energy
CNC1=CC(=O)CC1,0.0
CCC(=N)C(C)=C=O,18.9
CC/C(C=C=O)=N\C,27.9
CCC(=C=C=O)NC,31.5
C/C=C(\C#CO)NC,62.6

isomer,energy
CPN1C[SiH2]NC1=O,0.0
CPNC[SiH2]N=C=O,9.6
CPN1C[SiH2]N=C1O,16.7
C/P=N\C[SiH2]/N=C/O,38.0
CP1N2C[SiH2]NC21O,40.1